Computed reactions, easiest found (electronic energies, gas phase; products apart; closed-shell steps only; machine-learned potential, ±0.6 kcal/mol)

reaction, reaction energy, barrier (kcal/mol)
C=C(CC(C)(C)F)C(=O)Br>>C=C(C=C(C)C)C(=O)Br.F  17.4  58.3
C=C(CC(C)(C)F)C(=O)Br>>C=C(C)CC(=C)C(=O)Br.F  18.9  59.4
C=C(CC(C)(C)F)C(=O)Br>>C=C(Br)CC(C)(C)F.[C-]#[O+]  12.9  67.3
C=C(CC(C)(C)F)C(=O)Br>>CC1(F)CC/C(=C(\O)Br)C1  2.7  87.3
C=C(CC(C)(C)F)C(=O)Br>>C[C@]1(F)CC[C@H](C(=O)Br)C1  -15.0  95.2
C[C@H](O)S[C@H](C)NN>>CC(S)NN.CC=O  15.4  49.9
C[C@H](O)S[C@H](C)NN>>C[C-](N[NH3+])SC(C)O  63.1  71.2
C#C[C@](C)(O)[C@]1(C)CC1=C>>C=C1C=C1C.C=C=C(C)O  36.2  60.9
C#C[C@](C)(O)[C@]1(C)CC1=C>>C#CC(=C)C1(C)CC1=C.O  11.1  66.7
C#C[C@](C)(O)[C@]1(C)CC1=C>>C=C1C[C@@]1(C)[C@@]1(C)OC1=C  -0.5  77.2